Isomers by computed energy, kcal/mol (gas phase, electronic energies; best shapes found; from a machine-learned potential)

isomer,energy
C[C@@H]1CC[C@@H]2P[C@]12C,0
CC1=C(P)CCC1C,2 ± 1
C[C@@H]1CCC(=P)[C@H]1C,4 ± 1
C[C@@]12C[C@@H]1CC[C@H]2P,17 ± 1
C=C(P)C(C)=C(C)C,21 ± 1
CCC(C)C(C)=C=P,27 ± 1

isomer,energy
FC(F)(F)C1CC=CSC1,0
C=CCC(C=S)C(F)(F)F,25 ± 1
C=CCS/C=C/C(F)(F)F,25 ± 1

isomer,energy
C=C[C@@H]1S[C@H](CBr)OC1=O,0
O=C(O)/C=C/CC(Br)C=S,1 ± 1
C=C[C@@H]1SC[C@@H](Br)OC1=O,4 ± 1
C=CC(S/C=C/Br)C(=O)O,9 ± 1
C=C/C=C(\O)OC(Br)C=S,36 ± 1

isomer,energy
CC(CCl)NC=[NH2+],0
ClCC1C[NH2+]CN1,16 ± 1
ClCC1CNC[NH2+]1,19 ± 1
NC[NH+]1CCC1Cl,30 ± 1
NC[NH+]1CC1CCl,35 ± 1
[NH3+]CN1CC1CCl,39 ± 1

isomer,energy
C/C(=C/C=O)NCS,0
CC(=C=CO)NCS,31 ± 1
CC(/C=C\O)=[NH+]\C[S-],35 ± 1

isomer,energy
CC[C@@H]1OC[C@@H](C)N1N,0
C/C=C/N(N)C(C)CO,8 ± 1
CC/C=[N+](\[NH-])C(C)CO,15 ± 1

isomer,energy
C#CC1(C)C(=O)CP1C,0
C=C=C(C)P(C)C=C=O,2 ± 1
C#CC1(C)C(O)=CP1C,12 ± 1

isomer,energy
O=C=NC1C=C(Cl)C(F)=NO1,0
O=C=N/C=C\C(Cl)=C(\F)N=O,23 ± 1
O=NC1(F)C(=O)N=CC=C1Cl,23 ± 1
O=N[C@@]1(F)C(=O)N2C=C[C@]21Cl,65 ± 1

isomer,energy
CC1=C(NN)C(=O)N=N1,0
CC1(/C(C=O)=N\N)N=N1,10 ± 1
CC1(C2NNC2=O)N=N1,13 ± 1
CC1(C(=C=O)NN)N=N1,31 ± 1
CC1(C(=C=O)[N-]N)N=[NH+]1,64 ± 2

isomer,energy
N[C@@H]1CCC[C@H](N[N+](=O)[O-])C1,0
N[C@@H]1CCC[C@H](/N=[N+](\[O-])O)C1,8 ± 1
N=CCCCC(N)CON=O,10 ± 1
N=[N+]([O-])O[C@H]1CCC[C@@H](N)C1,13 ± 1